Calculated reaction energies (gas phase, electronic energies; reactants and products apart; closed-shell steps only; ±3 kJ/mol)

{"reactant": "CCPC(C)(F)C(C)=C(C)C", "reactions_kj_mol": [{"product": "C/C(F)=C(\\C)C(C)C.CC=P", "reaction_energy": 86}, {"product": "CC/P=C(\\C)C(C)=C(C)C.F", "reaction_energy": 34, "type": "loss of hydrogen fluoride"}, {"product": "C.C=PC(C)(F)C(C)=C(C)C", "reaction_energy": 87, "type": "loss of methane"}]}

{"reactant": "N[C@](O)(CC=S)[C@@H]1CO1", "reactions_kj_mol": [{"product": "C=CS.NC(=O)C1CO1", "reaction_energy": 4}, {"product": "N.O=C(CC=S)C1CO1", "reaction_energy": 47, "type": "loss of ammonia"}, {"product": "N/C(=C/C=S)C1CO1.O", "reaction_energy": 22, "type": "loss of water"}, {"product": "N=C(CC=S)C1CO1.O", "reaction_energy": 64, "type": "loss of water"}, {"product": "N[C@](O)(/C=C/S)[C@@H]1CO1", "reaction_energy": 4, "type": "[1,3] hydrogen shift"}, {"product": "CC(=O)C(N)(O)CC=S", "reaction_energy": -118}, {"product": "N/C(CC=S)=C1/CO1.O", "reaction_energy": 113, "type": "loss of water"}]}

{"reactant": "C=CCC=C=O.CC1(O)C[SiH2]1", "reactions_kj_mol": [{"product": "C=CCCC(=O)OC1(C)C[SiH2]1", "reaction_energy": -173, "type": "addition"}, {"product": "C[C@H](CC=C=O)O[C@@]1(C)C[SiH2]1", "reaction_energy": -81, "type": "addition"}]}

{"reactant": "CC1=CN(C)CC(=N)O1", "reactions_kj_mol": [{"product": "C/C(O)=C/N(C)CC#N", "reaction_energy": 33}, {"product": "CC1=CN(C)C=C(N)O1", "reaction_energy": 47, "type": "[1,3] hydrogen shift"}, {"product": "C/N=C/C(C)=O.C=C=N", "reaction_energy": 137, "type": "retro-[4+2] cycloaddition"}, {"product": "C/C(=C/N(C)C)OC#N", "reaction_energy": 112}]}

{"reactant": "O=C1C[C@]2(O1)C(=O)[C@@H]2Br", "reactions_kj_mol": [{"product": "O=C1C/C(=C\\Br)O1.[C-]#[O+]", "reaction_energy": -109, "type": "retro-[2+1] cycloaddition"}, {"product": "O=C1C[C@@]2(Br)C(=O)[C@H]2O1", "reaction_energy": -58}]}

{"reactant": "CO[C@]1(N)CC[C@H](F)C1", "reactions_kj_mol": [{"product": "CO.N=C1CCC(F)C1", "reaction_energy": 61, "type": "loss of methanol"}, {"product": "COC1(N)C=CCC1.F", "reaction_energy": 63, "type": "loss of hydrogen fluoride"}, {"product": "COC1(N)CC=CC1.F", "reaction_energy": 61, "type": "loss of hydrogen fluoride"}, {"product": "COC1=CC(F)CC1.N", "reaction_energy": 56, "type": "loss of ammonia"}, {"product": "COC1=CCC(F)C1.N", "reaction_energy": 64, "type": "loss of ammonia"}, {"product": "CO[C@]1(N)CCC[C@@H]1F", "reaction_energy": 8}, {"product": "COC(=N)CCC(C)F", "reaction_energy": 5}]}

{"reactant": "CC#CN(O)C1=NC1", "reactions_kj_mol": [{"product": "C=C1N=C(C)[C]N1O", "reaction_energy": -170, "type": "[1,5] shift of a group"}, {"product": "CC=C=[N+]([O-])C1=NC1", "reaction_energy": 54, "type": "[1,4] hydrogen shift"}, {"product": "C=C=C=NC1=NC1.O", "reaction_energy": -76, "type": "loss of water"}]}

{"reactant": "C=C1CN1OC(=O)Cl", "reactions_kj_mol": [{"product": "O=C(Cl)OCC1=NC1", "reaction_energy": -149, "type": "[3,3] sigmatropic shift"}, {"product": "ClCC1=NC1.O=C=O", "reaction_energy": -222, "type": "loss of carbon dioxide"}, {"product": "C=NC(=C)OC(=O)Cl", "reaction_energy": -225}, {"product": "C=C1C=N1.O=C(O)Cl", "reaction_energy": -53}, {"product": "O=C(Cl)OC12CN1C2", "reaction_energy": -105}]}